Calculated reactions, lowest barriers found (gas phase, no zero-point energy; products apart; closed-shell steps only; from a machine-learned potential)

reaction, barrier, reaction energy (kcal/mol)
CC#CC1=C(CC)CCC1=O -> C=C1CCC(=O)C1=C=C(C)C | 77.6 ± 2.0 | +6.6 ± 0.4
CC(N)[SiH](C)C -> CC([NH3+])[Si-](C)C | 61.3 ± 0.4 | +57.2 ± 0.4
CC(N)[SiH](C)C -> C=C[SiH](C)C.N | 70.3 ± 0.4 | +12.9 ± 0.4
CC(N)[SiH](C)C -> CC(C)[SiH](C)N | 74.7 ± 0.5 | -20.6 ± 0.4
CC(N)[SiH](C)C -> CC1N[Si]1(C)C.[H][H] | 76.9 ± 0.4 | +31.4 ± 0.4
CC(N)[SiH](C)C -> C.C[SiH](C)C=N | 79.4 ± 2.0 | +17.7 ± 0.4
CC(N)[SiH](C)C -> C.C[C@@H]1N[Si@H]1C | 82.7 ± 0.4 | +26.7 ± 0.4
CC(N)[SiH](C)C -> C[Si]1(C)CC1N.[H][H] | 91.2 ± 0.4 | +44.0 ± 0.4
[BH3-][N+](=C)CN(C)C -> BN(C)CN(C)C | 30.2 ± 0.5 | -29.9 ± 0.5
[BH3-][N+](=C)CN(C)C -> C=NC.[BH3-][N+](=C)C | 43.1 ± 0.5 | +16.9 ± 0.5
[BH3-][N+](=C)CN(C)C -> CN(C)C[NH+]1[BH2-]C1 | 69.1 ± 0.6 | -5.4 ± 0.5